[R]C=CC with methaniminium (addition): calculated barriers against R (electronic energies, gas phase; relative to the pair in contact; lowest routes found; machine-learned potential)

R = acetyl: C/C=C/C(C)=O.C=[NH2+] → C=CC(C[NH3+])C(C)=O

R,barrier / kcal/mol,reaction energy / kcal/mol
allyl,7.1 ± 0.6,-24.0 ± 0.6
H,7.6 ± 0.4,-25.8 ± 0.4
aminomethyl,11.4 ± 0.5,-28.3 ± 0.5
4-fluorophenyl,13.3 ± 0.8,-17.9 ± 0.8
acetyl,20.5 ± 0.6,-18.8 ± 0.6